Calculated reaction energies (electronic energies, gas phase; products apart; closed-shell steps only; ±0.5 kcal/mol)

**CC#CCSCCN**
1. C=CSCC#CC.N; reaction energy 15.6 kcal/mol  (loss of ammonia)
2. C=N.CC#CCSC; reaction energy 22.9 kcal/mol
3. C=CN.CC#CCS; reaction energy 19.9 kcal/mol
4. CC1=CCSCCN1; reaction energy -28.0 kcal/mol

**C=C(C)C1=CC1[SiH3]**
1. CC(C)=C=CC=[SiH2]; reaction energy -2.3 kcal/mol
2. C=C(C)[C@]12C[C@H]1[SiH2]2; reaction energy -12.3 kcal/mol
3. CC(C[SiH3])=C1C=C1; reaction energy 9.3 kcal/mol  ([1,5] shift of a group)
4. CC(C)=C1[C@@H]2[SiH2][C@H]12; reaction energy -7.6 kcal/mol
5. CC(C)=C1C=C1[SiH3]; reaction energy 2.2 kcal/mol  ([1,5] hydrogen shift)

**CC#CCSCP(C)C**
1. C=C=CC.CP(C)C=S; reaction energy 22.7 kcal/mol
2. CC#CCSP(C)CC; reaction energy -10.0 kcal/mol

**CCCCC1C[SiH2]1**
1. CCCCCC=[SiH2]; reaction energy 10.7 kcal/mol
2. CCCCC(C)=[SiH2]; reaction energy 9.2 kcal/mol
3. C=[SiH]CCCCC; reaction energy 2.0 kcal/mol
4. CC1CCCC[SiH2]1; reaction energy -34.6 kcal/mol
5. C1CCC[SiH2]CC1; reaction energy -31.1 kcal/mol